Computed barriers for different R in [R]C=C=C with water (addition) (gas phase, electronic energies; relative to separate molecules; closed-shell steps only; lowest routes found; from a machine-learned potential, ±0.5 kcal/mol)

R = carbamoyl: C=C=CC(N)=O.O → C=C(O)CC(N)=O

| R | barrier (kcal/mol) | reaction energy (kcal/mol) |
|---|---|---|
| methoxymethyl | 51 | -32 |
| 4-chlorophenyl | 54 | -26 |
| oxiranyl | 53 | -31 |
| 2-thienyl | 54 | -27 |
| methylsulfonyl | 34 | -35 |
| methoxycarbonyl | 48 | -30 |
| hydroxymethyl | 58 | -31 |
| carbamoyl | 51 | -30 |
| 4-aminophenyl | 56 | -27 |
| mercapto | 49 | -31 |
| 2-furyl | 53 | -27 |